Calculated reactions (gas phase, no zero-point energy; relative to separate molecules; closed-shell steps only)

{"reactant": "C=C(COC(=S)SC)SC", "reactions_kj_mol": [{"product": "C=C(CSC(=O)SC)SC", "barrier": 131, "error": 3, "type": "[3,3] sigmatropic shift"}, {"product": "CSC1=COC(SC)SC1", "barrier": 289, "error": 3}, {"product": "C=C([CH-]OC(=S)SC)[SH+]C", "barrier": 340, "error": 3, "type": "[1,3] hydrogen shift"}, {"product": "CSC1CCSC(=S)OC1", "barrier": 435, "error": 3}]}

{"reactant": "ClCN1CCCO1", "reactions_kj_mol": [{"product": "ClN1CCCOC1", "barrier": 223, "error": 2}, {"product": "C=NCCCOCl", "barrier": 250, "error": 2}, {"product": "OCCC/N=C/Cl", "barrier": 250, "error": 2}, {"product": "OCCC/N=C\\Cl", "barrier": 302, "error": 2}, {"product": "C=CCN(O)CCl", "barrier": 338, "error": 9}]}

{"reactant": "C=C(F)CCF.N#C[C@@]12C[C@@H]1C2", "reactions_kj_mol": [{"product": "N=C(C/C(F)=C/CF)[C@@]12C[C@@H]1C2", "barrier": 158, "error": 4, "type": "addition"}, {"product": "FCC[C@]1(F)CN=C=C2C[C@H]2C1", "barrier": 296, "error": 4}]}

{"reactant": "CC#CC(=N)Cl.CC1(C)CN1", "reactions_kj_mol": [{"product": "CC(=C=C(N)Cl)CC1(C)CN1", "barrier": 275, "error": 3, "type": "addition"}]}

{"reactant": "C=C/C(C)=C(/O)SN", "reactions_kj_mol": [{"product": "CC1=CCSC1=O.N", "barrier": 93, "error": 2, "type": "loss of ammonia"}, {"product": "C=CC(C)C(=O)SN", "barrier": 240, "error": 2, "type": "[1,3] hydrogen shift"}, {"product": "C/C=C(\\C)C(=O)SN", "barrier": 311, "error": 2, "type": "[1,5] hydrogen shift"}]}

{"reactant": "CC(=O)C1=NCOC1", "reactions_kj_mol": [{"product": "C=C([O-])C1=[NH+]COC1", "barrier": 236, "error": 2, "type": "[1,4] hydrogen shift"}, {"product": "C=NC(C=O)C(C)=O", "barrier": 266, "error": 2}, {"product": "C/C([O-])=C1/COC=[NH+]1", "barrier": 272, "error": 2, "type": "[1,2] hydrogen shift"}, {"product": "C=C(O)C1=NCOC1", "barrier": 298, "error": 2, "type": "[1,3] hydrogen shift"}, {"product": "C/C(O)=C1/COC=N1", "barrier": 376, "error": 2, "type": "[1,5] hydrogen shift"}]}